Calculated reaction path (electronic energies, gas phase; ±0.6 kcal/mol)

C/C(CC(C)(C)C)=N\O → C/C(CC(C)(C)C)=[NH+]\[O-] ([1,2] hydrogen shift)

Reactant (Å):
C -1.35 -0.37 -0.63
C -0.74 -0.10 0.72
N -2.09 0.57 -1.10
O -2.59 0.22 -2.37
C -1.13 -1.66 -1.35
C 0.73 0.36 0.70
C 0.86 1.66 -0.09
C 1.64 -0.70 0.09
C 1.15 0.60 2.15
H -0.82 -1.01 1.32
H -1.33 0.68 1.21
H -3.13 0.98 -2.58
H -2.08 -2.10 -1.62
H -0.56 -2.35 -0.74
H -0.59 -1.48 -2.28
H 1.89 2.02 -0.04
H 0.21 2.43 0.31
H 0.60 1.51 -1.14
H 1.56 -1.65 0.63
H 1.42 -0.88 -0.96
H 2.68 -0.38 0.16
H 0.52 1.37 2.61
H 1.07 -0.31 2.74
H 2.19 0.94 2.19

Transition state (Å), 55.1 kcal/mol above it:
C -1.32 -0.47 -0.66
C -0.76 -0.10 0.68
N -2.05 0.38 -1.28
O -2.60 0.12 -2.55
C -1.10 -1.79 -1.33
C 0.70 0.40 0.67
C 0.81 1.68 -0.15
C 1.64 -0.65 0.09
C 1.09 0.68 2.12
H -0.83 -0.98 1.33
H -1.39 0.68 1.11
H -2.67 1.17 -1.80
H -2.06 -2.23 -1.59
H -0.55 -2.46 -0.67
H -0.55 -1.66 -2.26
H 1.83 2.06 -0.12
H 0.15 2.46 0.25
H 0.54 1.52 -1.19
H 1.57 -1.59 0.64
H 1.44 -0.85 -0.96
H 2.68 -0.31 0.17
H 0.43 1.43 2.56
H 1.03 -0.22 2.72
H 2.11 1.06 2.17

Product (Å), at 9.9 kcal/mol:
C -1.31 -0.55 -0.72
C -0.78 -0.10 0.61
N -2.04 0.27 -1.41
O -2.55 0.05 -2.56
C -1.07 -1.89 -1.31
C 0.66 0.44 0.62
C 0.76 1.70 -0.23
C 1.64 -0.61 0.10
C 1.02 0.77 2.07
H -0.85 -0.94 1.31
H -1.44 0.69 1.00
H -2.23 1.19 -1.00
H -2.03 -2.35 -1.56
H -0.53 -2.53 -0.62
H -0.52 -1.81 -2.25
H 1.78 2.09 -0.21
H 0.10 2.48 0.15
H 0.49 1.50 -1.27
H 1.56 -1.54 0.66
H 1.45 -0.84 -0.95
H 2.66 -0.25 0.18
H 0.32 1.51 2.48
H 0.98 -0.12 2.70
H 2.02 1.19 2.13

Bond lengths, start to saddle to product (Å; atoms in order): O4–H12 0.96, 1.29, 1.96; N3–H12 1.86, 1.12, 1.02


C/N=C(/C)C(C)(C)CO → C=O.CNC(C)=C(C)C (loss of formaldehyde)

Reactant (Å):
C 1.56 -1.58 -1.31
N 0.74 -1.77 -0.12
C 0.08 -0.84 0.47
C -0.70 -1.31 1.67
C -0.09 0.64 0.09
C 1.08 1.26 -0.66
C -0.34 1.49 1.34
C -1.36 0.73 -0.77
O -1.30 -0.02 -1.97
H 2.46 -1.02 -1.09
H 1.03 -1.08 -2.12
H 1.86 -2.57 -1.66
H -0.31 -0.87 2.59
H -1.75 -1.02 1.60
H -0.63 -2.39 1.73
H 1.16 0.91 -1.68
H 2.03 1.07 -0.15
H 0.94 2.34 -0.69
H -0.47 2.53 1.05
H 0.51 1.43 2.02
H -1.23 1.18 1.89
H -2.23 0.45 -0.18
H -1.50 1.77 -1.08
H -1.28 -0.95 -1.73

Transition state (Å), 42.4 kcal/mol above it:
C 1.48 -1.48 -1.42
N 0.33 -1.64 -0.53
C 0.05 -0.75 0.45
C -0.85 -1.32 1.52
C 0.12 0.65 0.29
C 1.14 1.35 -0.60
C -0.29 1.54 1.45
C -1.43 0.54 -0.86
O -1.41 -0.43 -1.71
H 2.30 -0.95 -0.94
H 1.22 -0.97 -2.35
H 1.83 -2.48 -1.68
H -0.40 -1.19 2.50
H -1.83 -0.83 1.54
H -0.98 -2.38 1.33
H 1.15 0.96 -1.61
H 2.14 1.29 -0.17
H 0.87 2.41 -0.66
H -0.71 2.47 1.06
H 0.59 1.81 2.04
H -1.02 1.09 2.10
H -2.21 0.53 -0.09
H -1.23 1.54 -1.26
H -0.62 -1.40 -1.17

Product (Å), at 17.8 kcal/mol:
C 1.53 -1.43 -1.38
N 0.50 -1.59 -0.38
C -0.00 -0.60 0.46
C -1.06 -1.21 1.35
C 0.37 0.69 0.56
C 1.32 1.44 -0.35
C -0.11 1.58 1.67
C -1.88 0.40 -1.49
O -1.89 -0.66 -2.06
H 2.41 -0.98 -0.93
H 1.23 -0.83 -2.24
H 1.81 -2.42 -1.73
H -0.60 -1.84 2.12
H -1.68 -0.46 1.84
H -1.71 -1.84 0.75
H 1.48 0.98 -1.31
H 2.29 1.59 0.13
H 0.91 2.44 -0.53
H -0.83 2.33 1.31
H 0.73 2.14 2.08
H -0.57 1.04 2.50
H -2.51 0.58 -0.60
H -1.28 1.25 -1.84
H -0.23 -2.21 -0.69

Changing bonds at start, saddle and product (Å; atoms numbered as listed): C5–C8 1.54, 1.94, 3.06; O9–H24 0.96, 1.35, 2.65; N2–H24 2.70, 1.18, 1.01